Computed reactions and their energies (electronic energies, gas phase; relative to the pair in contact; products in contact; machine-learned potential, ±2 kJ/mol)

CC#[O+].OCC/C=C/CCl
- CC(=O)Cl.[CH2+]/C=C/CCO: reaction energy -1 kJ/mol  (halogen transfer)
- C=C=[O+]C(CCO)CCCl: reaction energy 76 kJ/mol  (addition)
- [O+]#CCC(CCl)CCCO: reaction energy -89 kJ/mol  (addition)
- O=C1CC(CCCl)CC[OH+]1: reaction energy -115 kJ/mol


ClC/C=C\Cc1ccccc1.[Br-]
- C=CC(Br)Cc1ccccc1.[Cl-]: reaction energy 5 kJ/mol


ClC/C=C/C1CO1.[OH-]
- ClC/C=[C-]/C1CO1.O: reaction energy 7 kJ/mol  (hydrogen transfer between molecules)
- Cl[CH-]/C=C/C1CO1.O: reaction energy -15 kJ/mol  (hydrogen transfer between molecules)
- C=C/C=C1/CO1.O.[Cl-]: reaction energy -134 kJ/mol  (loss of chloride)
- [O-]CC(O)/C=C/CCl: reaction energy -130 kJ/mol


COC/C=C/CCl.[C-]#N
- COC/C=C/CC#N.[Cl-]: reaction energy -149 kJ/mol  (substitution at carbon)
- C=CC(C#N)COC.[Cl-]: reaction energy -140 kJ/mol
- COC[CH-]C(C#N)CCl: reaction energy 49 kJ/mol  (addition)


C=CCCl.C=C[O-]
- C=CCCC=O.[Cl-]: reaction energy -184 kJ/mol  (substitution at carbon)
- C=CCOC=C.[Cl-]: reaction energy -95 kJ/mol  (substitution at carbon)


C=[O+]C.ClC/C=C\Br
- COC[C@@H](Br)[C@@H]1C[Cl+]1: reaction energy -22 kJ/mol


CC/C=C/CCl.C[O-]
- C=C/C=C\C.CO.[Cl-]: reaction energy -142 kJ/mol  (loss of chloride)
- CC/C=C/COC.[Cl-]: reaction energy -178 kJ/mol  (substitution at carbon)
- C=CC(CC)OC.[Cl-]: reaction energy -164 kJ/mol
- CC/[C-]=C/CCl.CO: reaction energy 31 kJ/mol  (hydrogen transfer between molecules)
- CC[CH-]C(CCl)OC: reaction energy 64 kJ/mol  (addition)


FC/C=C/CCl.[Br-]
- C=CC(Br)CF.[Cl-]: reaction energy 25 kJ/mol


ClC/C=C\Br.[Br-]
- Br/C=C\CBr.[Cl-]: reaction energy 23 kJ/mol  (substitution at carbon)
- C=CC(Br)Br.[Cl-]: reaction energy 36 kJ/mol
- Br.C#CCCl.[Br-]: reaction energy 127 kJ/mol  (loss of hydrogen bromide)


CS/C=C/CCl.[Cl-]
- C=CC(Cl)SC.[Cl-]: reaction energy 8 kJ/mol
- CCl.[S-]/C=C/CCl: reaction energy 82 kJ/mol  (substitution at carbon)
- C=C=CSC.Cl.[Cl-]: reaction energy 118 kJ/mol  (loss of hydrogen chloride)


CC#[O+].CC/C=C/CCl
- CCC(/C=C/Cl)C(C)=[OH+]: reaction energy -85 kJ/mol  (addition)


CC#C/C=C/CCl.C[O-]
- CO.C[C-]=C=C=CCCl: reaction energy 6 kJ/mol  (hydrogen transfer between molecules)
- CO.C[C-]=C=C/C=C/Cl: reaction energy -15 kJ/mol  (hydrogen transfer between molecules)
- CC#C/C=C/COC.[Cl-]: reaction energy -170 kJ/mol  (substitution at carbon)